Isomers by computed energy, kcal/mol (electronic energies, gas phase; best shapes found)

| isomer | energy |
|---|---|
| CC(C=O)NC=O | 0 |
| C[C@H]1N=CO[C@@H]1O | 6 ± 1 |
| C[C@H]1OC=N[C@@H]1O | 7 ± 1 |
| CC(C=O)/N=C/O | 14 ± 1 |
| C/C=C(O)\N=C/O | 15 ± 1 |
| C=CC(O)/N=C\O | 22 ± 1 |
| C[C@@H]1[C@@H](O)N1C=O | 27 ± 1 |

---

| isomer | energy |
|---|---|
| CC(N)/C=C(/F)Br | 0 |
| N[C@@H]1C[C@@H]1[C@@H](F)Br | 2 ± 1 |
| CC([NH3+])/[C-]=C(/F)Br | 54 ± 1 |

---

| isomer | energy |
|---|---|
| C=C1CCC=N1 | 0 |
| C=C/C=N\C=C | 22 ± 1 |
| C=C=N/C=C\C | 26 ± 1 |
| CC1[CH-][N+]#CC1 | 67 ± 2 |

---

| isomer | energy |
|---|---|
| C=C1C(C)C(=S)ONC1(C)C | 0 |
| C=C(CC)C1(C)CC(=S)ON1 | 2 ± 1 |
| C=C1[C@@H](C)[C@]2(S)C[C@@]1(C)NO2 | 3 ± 1 |
| C=C1[C@@H](C)C(=S)C[C@@]1(C)NO | 4 ± 1 |

---

| isomer | energy |
|---|---|
| CC1(C)N=NC2NCSN=C21 | 0 |
| CC1(C)N=N[C@@]23NCSN2[C@@H]13 | 16 ± 1 |
| C=NC1N=NC(C)(C)/C1=N/S | 16 ± 1 |
| C=N[C@@H]1N=NC(C)(C)[C@H]1N=S | 33 ± 2 |

---

| isomer | energy |
|---|---|
| C=CCC(C)=C=CC=N | 0 |
| C[C@@H]1C[C@]1(C)C#CC=N | 5 ± 1 |
| CC1=C=C=CNC(C)C1 | 20 ± 1 |
| CC1=C=C(C=N)CC1C | 23 ± 2 |
| C[C@@H]1C[C@@]12CC2=C=CN | 34 ± 1 |